Easiest reactions found, calculated (gas phase, electronic energies; reactants and products apart; closed-shell steps only)

reaction, barrier, reaction energy (kcal/mol)
C#CB(NC)C(=C)C=N >> C#CB(NC)C1=CNC1  44.7 ± 0.6  15.6 ± 0.6
C#CB(NC)C(=C)C=N >> C#C[B-]1=C(C=N)C[NH+]1C  59.0 ± 0.6  35.6 ± 0.6
C#CB(NC)C(=C)C=N >> C=C(C=N)B1C(=C)N1C  86.5 ± 0.7  23.4 ± 0.7
C#CB(NC)C(=C)C=N >> CNB1[C@]23C=[NH+][CH-][C@]12C3  91.7 ± 2.1  51.6 ± 0.6
COC1=C2SC12 >> COC#CC=S  26.7 ± 0.5  -33.2 ± 0.4
COC1=C2SC12 >> COC1=CC1=S  30.8 ± 2.0  -38.0 ± 0.4
COC1=C2SC12 >> C[C@]12S[C@H]1C2=O  58.9 ± 0.5  -47.4 ± 0.4
OC#CC1=[S+][B-]12CC2 >> OC(=S)C#CB1CC1  49.0 ± 0.6  -24.8 ± 0.6
CON/C(F)=N\N >> CO.N=NC(=N)F  29.5 ± 2.1  -14.2 ± 0.5
CC(C)C.CO[SiH2]N >> CC(C)C[SiH2]N.CO  68.0 ± 0.6  28.9 ± 0.6
CC(C)C.CO[SiH2]N >> CC(C)(C)C.N[SiH2]O  91.5 ± 0.6  -15.3 ± 0.6
N[C@H]1CO[C@H]2OCC[Si@]21Cl >> C=C[Si@@]1(Cl)[C@@H](N)CO[C@H]1O  69.9 ± 0.7  4.8 ± 0.7
N[C@H]1CO[C@H]2OCC[Si@]21Cl >> Cl[Si@]12C=CO[C@H]1OCC2.N  71.8 ± 0.7  1.2 ± 0.7
N[C@H]1CO[C@H]2OCC[Si@]21Cl >> C=C(N)[Si@]1(Cl)CCO[C@@H]1O  75.0 ± 0.7  -4.5 ± 0.7
N[C@H]1CO[C@H]2OCC[Si@]21Cl >> CO[C@H]1OCC[Si@@]1(Cl)C=N  107.3 ± 0.7  10.0 ± 0.7